Isomers, calculated energies in eV (gas phase, electronic energies; best shapes found)

isomer,energy
O=CNNS,0.00
OC1NNS1,1.05 ± 0.02
N=S1NC1O,1.08 ± 0.02
N=[NH+]C(O)[S-],1.19 ± 0.02
O/C=[NH+]\N[S-],1.50 ± 0.02
O/C=[NH+]/N[S-],1.92 ± 0.02

---

isomer,energy
C=CCC1=CC(CO)C=C[CH+]1,0.00
C=CCC1=C/CC\[O+]=C/C=C\1,0.57 ± 0.02
C=CC[C@H]1[CH+]C=C[C@@H]2CO[C@@H]21,1.19 ± 0.02

---

isomer,energy
C=NSC(=S)C(=C)C,0.00
C=NSC(=C)C(C)=S,0.18 ± 0.02
C=NSC1(C)CC1=S,0.95 ± 0.02
C=NS[C@]12C[C@@]1(C)S2,1.19 ± 0.02

---

isomer,energy
C=C1BCCNC1,0.00
CC12BCCN1C2,0.42 ± 0.02
C=C1[BH2-]CC=[NH+]C1,0.70 ± 0.02
C1CB2CC2CN1,0.82 ± 0.02
CC1=[BH-]CC=[NH+]C1,0.90 ± 0.02
C=C1[BH-]=CC[NH2+]C1,1.20 ± 0.02
BCCNC=C=C,1.59 ± 0.02

---

isomer,energy
CC=C=C(C(C)=O)C(C)Br,0.00
C=C(O)C(=C=CC)C(C)Br,0.55 ± 0.03
C=CC1=C([C@H](C)Br)[C@@]1(C)O,1.24 ± 0.03
C=CC1=C([C@H](C)Br)[C@]1(C)O,1.25 ± 0.03

---

isomer,energy
CCN=C=N/C=C\N(C)N,0.00
CC/N=C1\N=CC1N(C)N,0.44 ± 0.03
CCN=C=N/C=[C-]\N(C)[NH3+],2.94 ± 0.03